Isomers, calculated energies in kJ/mol (gas phase, no zero-point energy; best shapes found; from a machine-learned potential)

isomer,energy
C#CC(C)(/C=N/N)N=C1CC1,0
C#CC(C)(CN=N)N=C1CC1,23 ± 3
C=C1[C@H](N=N)[C@]1(C)N=C1CC1,27 ± 3

isomer,energy
C/N=C(/C)NS,0
CNNC(C)=S,12 ± 2
CC(=S)N(C)N,14 ± 2
C=C(S)N(C)N,98 ± 2
CN1NC1(C)S,113 ± 2

isomer,energy
CNCC1=CCC(O)N1C,0
C/N=C(/CCC=O)CNC,20 ± 3
CNC/C(=C/CC=O)NC,33 ± 3
CNCC1=[N+](C)[C-](O)CC1,139 ± 3
CN/C=C1\[CH-]CC(O)[NH+]1C,222 ± 3

isomer,energy
CC(C)=NP1CCC1=O,0
CC(C)=NP1CC=C1O,48 ± 3
C=C(C)/N=P/CCC=O,63 ± 3
C=C(C)/N=P\CCC=O,63 ± 3
C=C(C)/N=P\C(=O)CC,68 ± 3
C=C(C)N1P2CCC12O,102 ± 3
CC(C)=[NH+]P1CC=C1[O-],135 ± 3

isomer,energy
C=C1[C@H](N)CS[C@@]1(N)Cl,0
C[C@@]12N[C@@H]1CS[C@@]2(N)Cl,13 ± 3
C=C(C(=N)Cl)C(N)CS,31 ± 3
C/C(=C(\N)Cl)C(N)C=S,64 ± 3
C=C1[C@H]([NH3+])[CH-]S[C@@]1(N)Cl,237 ± 3

isomer,energy
CCC1(S)C(=S)C(C)=C1N,0
CCC(=S)/C(N)=C(/C)C=S,15 ± 3
CCC1(S)C(=N)C(C)=C1S,48 ± 3
CC[C@]12S[C@@]1(N)[C@H](C)C2=S,50 ± 3
CC/C(S)=C(/N)C(C)=C=S,55 ± 3

isomer,energy
C=NC(=N)N,0
C=C(N)N=N,107 ± 2
CC1(N)N=N1,127 ± 2
NC1=NNC1,136 ± 2
N=C1CNN1,144 ± 2
NC12CN1N2,251 ± 2

isomer,energy
COC(NS)[SiH2]C,0
CONC(S)[SiH2]C,89 ± 2
CO[NH2+]C([S-])[SiH2]C,183 ± 2

isomer,energy
N=C(F)C(=O)Cl,0
O=C/C(F)=N/Cl,135 ± 2
O=C=C(F)NCl,231 ± 2

isomer,energy
CC(=N)CC(C)CCl,0
C/C(N)=C/C(C)CCl,12 ± 2
C=C([NH3+])[CH-]C(C)CCl,274 ± 2